Lowest calculated barriers found (electronic energies, gas phase; relative to separate molecules; ±0.7 kcal/mol)

{
  "reactant": "C#CC=C=NC.CC#CC",
  "reactions_kcal_mol": [
    {
      "product": "C=C=C(C)/C=C/C=C=NC",
      "barrier": 32.8,
      "reaction_energy": -40.4,
      "type": "addition"
    },
    {
      "product": "C/N=C1/C=C=CC(C)=C1C",
      "barrier": 35.7,
      "reaction_energy": -33.1,
      "type": "[4+2] cycloaddition"
    },
    {
      "product": "C=C=C(C)C(=C)C=C=NC",
      "barrier": 37.8,
      "reaction_energy": -37.6,
      "type": "addition"
    }
  ]
}